Computed activation energies (gas phase, no zero-point energy; ±0.7 kcal/mol)

reactant: CCC1(SS)N=CCCO1
product: CCC1=NC(SS)CCO1
barrier: 33.7 kcal/mol

reactant: CCC1(SS)N=CCCO1
product: C=C/N=C(/CC)SS.C=O
barrier: 65.0 kcal/mol

reactant: CCC1(SS)N=CCCO1
product: CC/C(=N/C=C\CO)SS
barrier: 71.4 kcal/mol

reactant: CCC1(SS)N=CCCO1
product: CC/C(=N/CCC=O)SS
barrier: 75.8 kcal/mol